Loss of methanethiol, calculated (gas phase, electronic energies; products apart, ions in contact; closed-shell steps only; ±0.6 kcal/mol)

barrier, reaction energy in kcal/mol
CSC(C)(N)/C=C/N>>CC(=N)/C=C/N.CS  37.8  12.9
C#CCC([O-])(O)SC>>C#CCC(=O)[O-].CS  1.2  -19.1
CSC(=N)NN>>CS.N#CNN  66.1  22.3
CSC(=N)NN>>CS.N=C=NN  58.0  28.8
CSNCC=C=O>>CS.N=CC=C=O  80.8  3.8
CCCC(PC)SC>>CCC/C=P/C.CS  61.1  22.9